Calculated reactions, lowest barriers found (gas phase, no zero-point energy; products apart; machine-learned potential, ±0.7 kcal/mol)

Reactant: CC(C=N)OC1=C(F)CC1
Product: C/C=C/NC1(F)CCC1=O
Reaction energy: -21.0 kcal/mol
Barrier: 34.5 kcal/mol

Reactant: CC(C=N)OC1=C(F)CC1
Product: C=C(F)C(=C)OC(C)C=N
Reaction energy: -10.6 kcal/mol
Barrier: 36.6 kcal/mol

Reactant: CC(C=N)OC1=C(F)CC1
Product: C=CC=N.O=C1CCC1F
Reaction energy: 2.6 kcal/mol
Barrier: 44.2 kcal/mol

Reactant: CC(C=N)OC1=C(F)CC1
Product: C[C@@H]1OC2=CC[C@@]2(F)[C@H]1N
Reaction energy: -2.0 kcal/mol
Barrier: 50.6 kcal/mol

Reactant: CC(C=N)OC1=C(F)CC1
Product: CC=C=N.O=C1CCC1F
Reaction energy: 9.8 kcal/mol
Barrier: 58.8 kcal/mol

Reactant: CC(C=N)OC1=C(F)CC1
Product: CC=C=N.OC1=C(F)CC1
Reaction energy: 22.0 kcal/mol
Barrier: 80.2 kcal/mol

Reactant: C/C=C\NC(=S)PC(C)=O
Product: C/C=C\N=C(\S)PC(C)=O
Reaction energy: 16.0 kcal/mol
Barrier: 42.5 kcal/mol

Reactant: C/C=C\NC(=S)PC(C)=O
Product: C/C=C\NC(=S)/P=C(\C)O
Reaction energy: 11.2 kcal/mol
Barrier: 48.3 kcal/mol

Reactant: C/C=C\NC(=S)PC(C)=O
Product: CC(=O)P[C@@]1([S-])[NH+]=C[C@@H]1C
Reaction energy: 42.5 kcal/mol
Barrier: 55.8 kcal/mol

Reactant: C/C=C\NC(=S)PC(C)=O
Product: CC(=O)P=C=S.CCC=N
Reaction energy: 29.6 kcal/mol
Barrier: 72.8 kcal/mol

Reactant: C/C=C\NC(=S)PC(C)=O
Product: C[C@@H]1C=NC(=S)P[C@H](C)O1
Reaction energy: 17.1 kcal/mol
Barrier: 81.3 kcal/mol